Lowest calculated barriers found (gas phase, electronic energies; relative to the pair in contact; products in contact; machine-learned potential, ±0.5 kcal/mol)

**C=C(C)C=O.[Br-]**
  C=C([CH2-])C(O)Br   barrier 54.0 kcal/mol, reaction energy +53.0 kcal/mol  (addition)
  C=C=C[O-].CBr   barrier 69.1 kcal/mol, reaction energy +63.9 kcal/mol  (substitution at carbon)
  C=C(Br)C(C)[O-]   barrier 81.6 kcal/mol, reaction energy +45.6 kcal/mol